Calculated reactions, lowest barriers found (gas phase, no zero-point energy; reactants and products apart; closed-shell steps only; machine-learned potential)

product, barrier, reaction energy (kcal/mol)

Reactions of CC(=O)OCNC(=O)C(N)CN
C=NC(=O)C(N)CN.CC(=O)O	38.3 ± 0.8	+31.3 ± 0.8  (loss of acetic acid)
C=C=O.NCC(N)C(=O)NCO	81.9 ± 0.8	+41.1 ± 0.8  (loss of ketene)
CC(=O)OCN=C=O.NCCN	95.1 ± 0.8	+27.0 ± 0.8

Reactions of C=C(OC)C(=C)SS
C=C(OC)C(C)=S=S	29.9 ± 0.6	-1.3 ± 0.6  ([1,4] hydrogen shift)
C=C1SSC1(C)OC	30.0 ± 0.6	-3.1 ± 0.6
COC1=C(SS)CC1	42.5 ± 0.6	+4.7 ± 0.6  (ring closure (ring of 4))
C=C=C(C)SS.C=O	61.4 ± 0.6	+26.2 ± 0.6  (loss of formaldehyde)

Reactions of N/N=C/O.O=C1OC2NN12
NNC=O.O=C1OC2NN12	3.4 ± 0.7	-11.6 ± 0.7

Reactions of NC(Br)C(=O)NCCCl
Br.N=CC(=O)NCCCl	23.8 ± 0.6	+18.6 ± 0.7  (loss of hydrogen bromide)
NC(NCCCl)C(=O)Br	49.9 ± 0.6	+16.8 ± 0.6
NC(Br)/C(O)=N\CCCl	52.5 ± 0.6	+16.6 ± 0.6  ([1,3] hydrogen shift)
C=CNC(=O)C(N)Br.Cl	66.6 ± 0.7	+19.7 ± 0.6  (loss of hydrogen chloride)
N=C(OCCCl)C(N)Br	76.1 ± 0.6	+19.6 ± 0.6  ([1,3] shift of a group)

Reactions of C=C(C)C(N)C(=O)NCOC(F)(F)F
CC(C)=CN.O=C=NCOC(F)(F)F	53.2 ± 1.0	+19.5 ± 1.0
C=C(C)CN.O=C=NCOC(F)(F)F	93.6 ± 1.0	+24.3 ± 1.0
C=C(C)C(N)[C]O.N=COC(F)(F)F	107.1 ± 1.0	+84.5 ± 1.0

Reactions of C#C/C(F)=C/N.CCC(C)N=O
C#C[C@@H](F)[C@H](N)O/N=C(\C)CC	28.5 ± 0.8	-33.2 ± 0.8  (addition)

Reactions of C#CCCNC(=O)C(N)C=C
C#CCCN=C=O.C/C=C\N	61.4 ± 0.8	+16.1 ± 0.8
C#CCCN1CCC(N)C1=O	83.5 ± 2.1	-13.7 ± 0.8

Reactions of CC(C)C(BN)NN
CC(C)C=N.NBN	35.5 ± 0.6	-35.7 ± 0.6
CC(C)C(=N)BN.N	58.8 ± 0.6	-16.3 ± 0.6  (loss of ammonia)
CC(C)CB(N)NN	61.7 ± 0.6	-35.6 ± 0.6

Reactions of C=N/N=C1/OC(=O)CS1
O=C1CSC2(CN=N2)O1	52.2 ± 0.6	+18.2 ± 0.6  (ring closure (ring of 4))

Reactions of CC1=NN=CCC1(C)C
CC1N=NC=CC1(C)C	47.6 ± 0.6	+10.1 ± 0.6  ([1,5] hydrogen shift)
C=C1NN=CCC1(C)C	61.2 ± 0.6	+0.2 ± 0.6  ([1,3] hydrogen shift)
C=C/N=N/C(C)=C(C)C	63.6 ± 2.1	+19.2 ± 0.6  (ring opening)
CC1=C(C)N=NC(C)C1	64.0 ± 0.6	+5.6 ± 0.6  ([1,5] shift of a group)
CC1=NN[C]CC1(C)C	76.8 ± 0.6	+29.2 ± 0.6  ([1,2] hydrogen shift)

Reactions of CCCC(C)C.S=C=C1OCP1
CCC[C@@H](C)C[C@@H]([S-])C1=[O+]CP1	38.1 ± 0.9	+9.8 ± 0.9  (addition)
CCC[C@@H](C)C[C@H]([S-])C1=[O+]CP1	38.2 ± 0.9	+11.0 ± 2.2  (addition)
CCC(=S)C1(CC(C)C)OCP1	75.0 ± 0.9	-35.6 ± 0.8

Reactions of C=C1NCC1=N.F/C=C/C1CS1
F[C@@H]1CC2=C(CN2)N[C@H]1[C@H]1CS1	33.6 ± 0.8	-28.9 ± 0.8  ([4+2] cycloaddition)